Calculated reaction path (electronic energies, gas phase; from a machine-learned potential, ±0.8 kcal/mol)

C=C(C(=C=O)NCC)C(C)C → CCN=C=C(C)C(C)C.[C-]#[O+] (loss of carbon monoxide)

26
reactant, positions in Å
C 0.026 -1.790 1.197
C 0.165 -0.974 0.141
C -0.201 0.441 0.261
C -0.054 1.242 -0.790
O -0.024 1.932 -1.734
N -0.701 0.938 1.499
C -1.213 2.304 1.506
C -0.151 3.397 1.477
C 0.657 -1.438 -1.214
C 1.472 -2.722 -1.157
C -0.524 -1.609 -2.174
H 0.307 -2.830 1.137
H -0.394 -1.435 2.125
H 0.010 0.827 2.216
H -1.819 2.415 2.406
H -1.891 2.402 0.657
H -0.618 4.383 1.513
H 0.465 3.353 0.581
H 0.505 3.306 2.343
H 1.308 -0.653 -1.615
H 0.854 -3.567 -0.857
H 1.875 -2.945 -2.144
H 2.302 -2.638 -0.457
H -0.171 -1.885 -3.168
H -1.115 -0.699 -2.266
H -1.181 -2.400 -1.811

26
transition state, 53 kcal/mol above the reactant
C -0.176 -1.341 1.242
C -0.129 -0.747 -0.049
C -0.643 0.577 0.049
C -0.605 1.413 -1.010
O -0.672 2.170 -1.877
N -1.055 0.967 1.310
C -0.951 2.386 1.632
C 0.463 2.955 1.603
C 0.480 -1.301 -1.303
C 1.530 -2.367 -1.016
C -0.616 -1.871 -2.212
H 0.488 -2.176 1.433
H -1.170 -1.482 1.669
H -0.235 -0.143 1.832
H -1.369 2.505 2.631
H -1.596 2.972 0.964
H 0.460 4.009 1.880
H 0.910 2.877 0.611
H 1.102 2.414 2.301
H 0.965 -0.479 -1.842
H 1.073 -3.244 -0.557
H 1.996 -2.685 -1.948
H 2.308 -1.999 -0.350
H -0.179 -2.263 -3.131
H -1.347 -1.108 -2.479
H -1.142 -2.680 -1.707

26
product, -5 kcal/mol relative to the reactant
C -0.574 -1.726 1.477
C -0.457 -0.745 0.341
C -0.841 0.503 0.493
C -1.554 2.057 -2.686
O -1.285 3.109 -2.379
N -1.291 1.641 0.586
C -0.456 2.760 1.040
C 0.962 2.398 1.431
C 0.113 -1.195 -0.991
C 1.614 -1.459 -0.896
C -0.615 -2.434 -1.510
H 0.387 -2.193 1.695
H -1.278 -2.522 1.233
H -0.923 -1.237 2.384
H -0.986 3.213 1.877
H -0.462 3.495 0.234
H 1.499 3.289 1.755
H 1.501 1.959 0.592
H 0.968 1.676 2.247
H -0.045 -0.386 -1.707
H 1.827 -2.260 -0.185
H 2.011 -1.764 -1.865
H 2.149 -0.568 -0.570
H -0.247 -2.703 -2.499
H -1.689 -2.266 -1.575
H -0.442 -3.286 -0.851

Changing bonds at start, saddle and product (Å; atoms numbered as listed): C3–C4 1.33, 1.35, 3.61; N6–H14 1.01, 1.48, 3.41; C1–H14 2.81, 1.34, 1.09